Computed reactions and barriers (gas phase, electronic energies; relative to separate molecules; ±0.03 eV)

reactant: C#CC[C:1](C)=[O:2].N[OH:3]
product: C#CC[C:1](C)([OH:2])[O:3]N
bonds: broken O3–H4; formed C1–O3, O2–H4
barrier: 1.44 eV
reaction energy: -0.62 eV

---

reactant: FC[C:1]#[CH:2].c1n[cH:4][nH][cH:3]1
product: FC[C:1]1=[CH:2][C@H:4]2N=C[C@@H:3]1N2
bonds: formed C1–C3, C2–C4
barrier: 1.24 eV
reaction energy: -0.40 eV

reactant: F[CH2:2]C#[CH:1].c1c[n:3][cH:4][nH]1
product: F[CH:2]=C=[CH:1][CH:4]1NC=C[NH:3]1
bonds: broken C2–H5; formed C1–C4, H5–N3
barrier: 1.98 eV
reaction energy: 0.48 eV

reactant: FC[C:1]#[CH:2].c1n[cH:3]c[nH:4]1
product: FC[C:1](=[CH2:2])[CH:3]1C=[N:4]C=N1
bonds: broken N4–H5; formed C1–C3, C2–H5
barrier: 2.13 eV
reaction energy: -1.02 eV

reactant: FC[C:1]#[CH:2].c1n[cH:3]c[nH:4]1
product: FC/[CH:1]=[CH:2]/[CH:3]1C=[N:4]C=N1
bonds: broken N4–H5; formed C1–H5, C2–C3
barrier: 2.23 eV
reaction energy: -1.00 eV

reactant: C#C[CH2:1]F.c1n[cH:3][nH][cH:2]1
product: C#C[C@@H:1](F)[C@H:2]1C=N[CH2:3]N1
bonds: broken C1–H4; formed C1–C2, H4–C3
barrier: 2.77 eV
reaction energy: 0.14 eV